Easiest reactions found, calculated (electronic energies, gas phase; relative to separate molecules; from a machine-learned potential)

reaction, barrier, reaction energy (kJ/mol)
O=c1onc(O)s1.O=c1oocc1[SiH3]>>O=C1OO[C@@H](Oc2noc(=O)s2)[C@@H]1[SiH3],170 ± 4,-24 ± 4
O=c1onc(O)s1.O=c1oocc1[SiH3]>>O=C1OOCC1([SiH3])n1oc(=O)sc1=O,177 ± 4,-10 ± 4
O=c1onc(O)s1.O=c1oocc1[SiH3]>>O=CS/C(O)=N\O[SiH2]c1cooc1=O,195 ± 4,-87 ± 4
O=c1onc(O)s1.O=c1oocc1[SiH3]>>N=C(O)SC(=O)O[SiH2]c1cooc1=O,258 ± 9,-322 ± 4
O=c1onc(O)s1.O=c1oocc1[SiH3]>>O=C1ON[C@@](O)([C@@H]2OOC(=O)C2=[SiH2])S1,265 ± 4,86 ± 4